Loss of methane, calculated (gas phase, no zero-point energy; closed-shell steps only; from a machine-learned potential)

(barrier; eV)
CS/C=C(C)/C=C(\C)CC=O | C.C=C(C=C=CSC)CC=O | 4.12 ± 0.03
C=NCOC1(C)C=CCC1 | C.C=NCOC1=CC=CC1 | 3.26 ± 0.03
C[SiH](O)C1(C=N)CCC1 | C.N=CC1([SiH]=O)CCC1 | 2.93 ± 0.03
CC(O)/C=C(/S)CC=O | C.O=C/C=C(S)\C=C/O | 3.23 ± 0.03
CS/C(O)=C1\CCCOP1C | C.CSC(=O)C1=POCCC1 | 1.84 ± 0.03
CNCC(C)SNC | C.CNCC(C)=S=N | 3.44 ± 0.09
CS(=O)/C=C\S | C.O=S=CC=S | 1.98 ± 0.02
CC/C(C)=C(/C)C(F)C(C)=S | C.C=C(C)/C(C)=C(/F)C(C)=S | 3.57 ± 0.09
CCN[Si](C)(O)[SiH2]C | C.CC/N=[Si](\O)[SiH2]C | 3.36 ± 0.02
CC(C=O)CCN(C)C | C.CN(C)CCC=C=O | 3.84 ± 0.03
CP(C)/C=C\S | C.C/P=C/C=S | 2.28 ± 0.02
C#C[Si](C)(C)ON | C.C#C[Si]1(C)NO1 | 3.24 ± 0.02